Loss of methane: 8 computed examples (electronic energies, gas phase; products apart, ions in contact; closed-shell steps only)

barrier, reaction energy in kcal/mol
CC(N)([O-])CCl | C.N=C([O-])CCl | 40.2 ± 0.4 | -12.9 ± 0.4
C/C(S)=C(/C=O)C(C)N | C.C=C(S)/C(C=O)=C\N | 77.5 ± 0.6 | 12.5 ± 0.6
C/C=C(/C)C(C)(O)CBr | C.C=C/C(C)=C(\O)CBr | 80.6 ± 0.7 | 15.2 ± 0.6
CCC(=C(C)C)/C(Cl)=N/C | C.C=C(C)C(=C)/C(Cl)=N/C | 81.8 ± 0.7 | 20.6 ± 0.7
CC(O)(O)[C@@H]1C[C@@H](CO)S1 | C.O=C(O)[C@@H]1C[C@@H](CO)S1 | 84.2 ± 0.7 | 2.2 ± 0.7
CCCC(C)C(C)=O | C.CC1CCCC1=O | 92.0 ± 0.3 | 3.7 ± 0.3
CC#C[Si](C)(C)C(C)NC | C.CC#C/[Si](C)=C(\C)NC | 97.8 ± 0.7 | 47.3 ± 0.7
CC/C(=N\C)OC(C)(C)NS | C.CC/C(=N\C)O/C(C)=N\S | 108.8 ± 0.8 | 14.6 ± 0.8